Computed reactions and their energies (gas phase, no zero-point energy; reactants and products apart; closed-shell steps only)

product, reaction energy (kcal/mol)

From C=C=CC1C=N1.O=COC(O)Cl
O[C@H](CC#C[C@@H]1C=N1)O[C@@H](O)Cl	-8.8 ± 0.8
C=C=CC1=N[C@@H]1OCO[C@@H](O)Cl	-2.2 ± 0.8
O[C@@H](Cl)OCOCC#C[C@@H]1C=N1	7.0 ± 0.9

From N/N=C(\Br)C[SiH2][SiH3]
N/N=C/C[SiH2][SiH2]Br	-30.9 ± 0.5
N/N=C/C[SiH]([SiH3])Br	-28.9 ± 0.5
C=C(Br)NN.[SiH2]=[SiH2]	63.4 ± 0.5
NN/C(Br)=C\[SiH2][SiH3]	13.6 ± 0.5

From C=C(C)OC1CP1C
CC(C)=O.CP1C=C1	19.7 ± 0.6
C=C(C)OC(=C)PC	3.2 ± 0.6
C=C(C)O/C(C)=P\C	1.5 ± 0.6
CC1(C)CP2CC2O1	-16.1 ± 0.6

From C/N=C(/N)C(=O)C1CN1
C=N/C(N)=C(\O)C1CN1	11.9 ± 0.6
CNC(=N)C(=O)C1CN1	-6.9 ± 0.6
C=N/C=C(O)/C(N)=N\C	-5.7 ± 0.6
C/N=C(N)\C(O)=C\C=N	-18.1 ± 0.6
C1CN1.C=NC(N)=C=O	44.7 ± 0.6

From CNC(=S)C(C)=S
C=C([S-])/C(S)=[NH+]/C	25.9 ± 0.5
C/N=C(/S)C(C)=S	18.9 ± 0.5
C=C(S)C(=S)NC	5.4 ± 0.5
CN=C=S.C[C]S	68.9 ± 0.5
C=N.CC(S)=C=S	48.8 ± 0.5
C/N=C(\S)C(C)=S	11.3 ± 0.5
CC=S.CN=C=S	22.3 ± 0.5

From CC1(C#CBr)OCO1
C=O.CC(=O)C#CBr	-3.2 ± 0.6
CC(=C=CBr)OC=O	-35.4 ± 0.6
CC1=C=C(Br)OCO1	-2.8 ± 0.6

From C/C=C/C(=C\N)CC
CC/C=C(\C=N)CC	1.3 ± 0.6

From C#CC(=C)C(C)(C=O)N=C=O
C=C=C=CO/C=C(\C)N=C=O	23.0 ± 0.8
C[C@@]1(N=C=O)C2=C=CO[C@@H]1C2	47.9 ± 0.8
C#CC(=C)C(=C)N=C=O.C=O	28.1 ± 0.8
C#CC#C.C/C(C=O)=N\C=O	52.5 ± 0.8
CC1(C=O)C2=C=CN1C(=O)C2	77.0 ± 0.8

From NC/N=C(/S)Cl
Cl.NCN=C=S	-2.3 ± 0.4
NCNC(=S)Cl	-11.6 ± 0.4
N#CS.NCCl	6.8 ± 0.4

From C[C@@]12CC[C@@H]1N2SN
CC1=[N+](SN)[CH-]CC1	4.3 ± 0.6
CC1(NSN)C=CC1	-9.8 ± 0.6

From CC(C)N(C)/N=C\CO
C/N=N/C=C\O.CCC	8.5 ± 0.6
C.CC(C)/N=N/C=C\O	8.5 ± 0.6

From C[C@@](F)(/C=C\O)[C@H](S)CCBr
C/C(=C\C=O)C(S)CCBr.F	7.0 ± 0.8
C/C(=C/C=O)C(S)CCBr.F	7.9 ± 0.8
C/C(F)=C\CO.S=CCCBr	31.1 ± 0.8
C/C(F)=C/CO.S=CCCBr	30.2 ± 0.8
C/C(F)=C\C=O.SCCCBr	15.7 ± 0.8
CC(/C=C\O)=C(\S)CCBr.F	14.2 ± 0.8
C[C@@](F)(CC=O)[C@H](S)CCBr	-4.3 ± 0.8
C[C@@]1(F)[C@@H](CO)S[C@@H]1CCBr	-1.6 ± 0.8